Calculated reactions (electronic energies, gas phase; reactants and products apart)

reactant: CPC(O)[CH:1]=[NH:2].SC1=C[NH:3]O1
product: CP[C@H](O)[C@H:1]([NH2:2])[N:3]1C=C(S)O1
bonds: broken N3–H4; formed C1–N3, N2–H4
reaction energy: -83 ± 3 kJ/mol
barrier: 143 ± 4 kJ/mol

reactant: CPC(O)[CH:1]=[NH:2].S[C:3]1=C[NH:4]O1
product: CP[C@H](O)[CH2:1][NH:2][C@@:3]1(S)C=[N:4]O1
bonds: broken N4–H5; formed C1–H5, N2–C3
reaction energy: -119 ± 3 kJ/mol
barrier: 163 ± 3 kJ/mol


reactant: C=C[SiH2:1][C@@:2](C)(P)[C@H:3]1C=[N:4]1
product: C=C[SiH2:1]/[N:4]=C\[CH:3]=[C:2](\C)P
bonds: broken Si1–C2, C3–N4; formed Si1–N4
reaction energy: -148 ± 3 kJ/mol
barrier: 145 ± 3 kJ/mol

reactant: C=C[SiH2][C@](C)([C@H]1[CH:2]=[N:3]1)[PH2:1]
product: C=C[SiH2][C@]1(C)[C@H]2[CH2:2][N:3]2[PH:1]1
bonds: broken P1–H4; formed P1–N3, C2–H4
reaction energy: -52 ± 3 kJ/mol
barrier: 160 ± 9 kJ/mol

reactant: C=C[SiH2][C@@:1](C)([PH2:2])[C@H:3]1C=[N:4]1
product: C1=[CH:3][NH:4]1.C=C[SiH2][C:1](C)=[PH:2]
bonds: broken C1–C3, P2–H5; formed N4–H5
reaction energy: 234 ± 3 kJ/mol
barrier: 250 ± 3 kJ/mol